C1=CC(c2ccccc2)CC1 with 9 partners: lowest calculated barriers found (gas phase, no zero-point energy; relative to separate molecules; closed-shell steps only; ±4 kJ/mol)

- formic acid → O=CO[C@H]1CC[C@H](c2ccccc2)C1 (barrier 156 kJ/mol, reaction energy -64 kJ/mol)
- hydrogen sulfide → S[C@H]1CC[C@H](c2ccccc2)C1 (barrier 201 kJ/mol, reaction energy -79 kJ/mol)
- ammonia → N[C@H]1CCC[C@@H]1c1ccccc1 (barrier 249 kJ/mol, reaction energy -60 kJ/mol)
- hydrogen bromide → Br[C@H]1CCC[C@@H]1c1ccccc1 (barrier 126 kJ/mol, reaction energy -83 kJ/mol)
- hydroxylamine → NO[C@H]1CCC[C@H]1c1ccccc1 (barrier 220 kJ/mol, reaction energy -66 kJ/mol)
- formaldehyde oxide → c1ccc([C@H]2CC[C@@H]3OOC[C@@H]32)cc1 (barrier 2 kJ/mol, reaction energy -285 kJ/mol)
- hydrogen chloride → Cl[C@H]1CCC[C@H]1c1ccccc1 (barrier 148 kJ/mol, reaction energy -71 kJ/mol)
- phosphine → P[C@H]1CC[C@@H](c2ccccc2)C1 (barrier 190 kJ/mol, reaction energy -93 kJ/mol)
- hydrogen cyanide → C=NC1C=C(c2ccccc2)CC1 (barrier 178 kJ/mol, reaction energy -28 kJ/mol)